Addition, calculated barrier and reaction energy (electronic energies, gas phase; relative to separate molecules; closed-shell steps only; machine-learned potential)

(barrier, reaction energy; kJ/mol)
C=P.ClCCc1ccc(Cl)cc1 | CPC1C=C(Cl)C=C/C1=C/CCl | 114 ± 4 | -1 ± 4
C=CC(=C)CBr.CC(C)C(O)S | C=C[C@H](CBr)CO[C@@H](S)C(C)C | 245 ± 4 | -51 ± 4
C=[N+]=[N-].NCCCCl | C=NNNCCCCl | 267 ± 2 | 17 ± 2
C=CC(=O)OC.OC(Br)C(=S)Br | COC(=O)CCOC(Br)C(=S)Br | 210 ± 4 | -60 ± 4
C=CC(=C)OC.SCCCl | C/C=C(\CC(S)CCl)OC | 237 ± 9 | -93 ± 3
CCCl.CN=[N+]=[N-] | CN[N+](=[N-])CCCl | 310 ± 2 | 74 ± 2